Calculated reaction path (electronic energies, gas phase; ±0.03 eV)

CC(Br)OC1(Br)COC1 → Br.C=COC1(Br)COC1 (loss of hydrogen bromide)

Start (Å)
C -1.181 -0.217 2.437
C -0.592 0.514 1.266
Br -2.027 1.484 0.306
O 0.041 -0.411 0.445
C 0.767 0.044 -0.640
Br 2.084 1.408 -0.143
C 0.060 0.395 -1.962
O 0.978 -0.459 -2.674
C 1.416 -1.074 -1.449
H -1.683 0.486 3.096
H -0.380 -0.713 2.982
H -1.897 -0.961 2.098
H 0.091 1.311 1.549
H 0.090 1.426 -2.300
H -0.956 -0.001 -1.983
H 2.495 -1.179 -1.393
H 0.912 -2.026 -1.268

Saddle point (Å), 1.88 eV above the start
C -1.252 -0.298 2.326
C -0.261 0.239 1.495
Br -2.752 1.168 -0.006
O 0.293 -0.487 0.588
C 0.956 0.110 -0.540
Br 2.042 1.614 -0.029
C 0.091 0.327 -1.785
O 1.065 -0.406 -2.566
C 1.694 -0.921 -1.384
H -1.407 0.226 3.260
H -1.352 -1.375 2.337
H -2.095 0.160 1.565
H -0.028 1.298 1.505
H -0.047 1.348 -2.123
H -0.866 -0.187 -1.707
H 2.776 -0.856 -1.417
H 1.363 -1.935 -1.148

Product (Å), 0.92 eV from the start
C -1.140 -0.375 2.330
C -0.313 0.176 1.447
Br -3.646 0.996 -0.267
O 0.562 -0.593 0.728
C 1.171 0.032 -0.345
Br 2.409 1.426 0.260
C 0.289 0.469 -1.524
O 1.019 -0.404 -2.407
C 1.802 -0.950 -1.326
H -1.784 0.262 2.916
H -1.154 -1.440 2.496
H -2.748 0.345 0.624
H -0.258 1.242 1.264
H 0.355 1.511 -1.825
H -0.751 0.160 -1.407
H 2.869 -0.845 -1.497
H 1.535 -1.984 -1.101

Bond lengths, start to saddle to product (Å; atoms in order): C1–H12 1.09, 1.22, 2.45; C2–Br3 1.98, 3.05, 3.84; Br3–H12 3.03, 1.98, 1.42